Computed reactions and barriers (gas phase, no zero-point energy; reactants and products apart; ±4 kJ/mol)

reactant: CN(SC=N)[OH:3].O=[N:1][n:2]1[nH][nH][nH]s1
product: CN(SC=N)[O:3][N:1]=O.[nH]1[nH]s[nH:2][nH]1
bonds: broken N1–N2, O3–H4; formed N1–O3, N2–H4
barrier: 125 kJ/mol
reaction energy: 1 kJ/mol

reactant: CN(O)[S:3][CH:4]=N.O=[N:1][n:2]1[nH][nH][nH]s1
product: CN(O)[S:3][N:1]=O.N=[CH:4][n:2]1[nH][nH][nH]s1
bonds: broken N1–N2, S3–C4; formed N1–S3, N2–C4
barrier: 165 kJ/mol
reaction energy: -30 kJ/mol